Isomers by computed energy, eV (electronic energies, gas phase; best shapes found)

| isomer | energy |
|---|---|
| NSC1(Br)CCN=CC1=C=O | 0.00 |
| NCCC1(Br)SN=CC1=C=O | 0.05 ± 0.03 |
| N=CCC1(Br)SNC=C1C=O | 0.20 ± 0.03 |
| O=C=C1[C@H]2NCC[C@]1(Br)SN2 | 0.29 ± 0.03 |
| CCN/C=N/SC(Br)=C=C=O | 1.01 ± 0.03 |

| isomer | energy |
|---|---|
| BCO[C@@H](C=O)[C@@H](O)/C=C/C | 0.00 |
| BCO/C=C/OC(C=O)CC | 0.42 ± 0.03 |
| BCO/C=C/OC/C(O)=C/C | 0.62 ± 0.03 |
| BCO/C=C/O[C@H]1[C@H](C)[C@@H]1O | 1.22 ± 0.03 |

| isomer | energy |
|---|---|
| CCC/C=C/N=C(/N)Cl | 0.00 |
| CCCC(C=N)C(=N)Cl | 0.13 ± 0.03 |
| CCC[C@H]1C=N[C@@]1(N)Cl | 0.73 ± 0.03 |

| isomer | energy |
|---|---|
| CCC1(Br)O[SiH2]OC1=O | 0.00 |
| C[C@H]1O[SiH2]OC(=O)[C@H]1Br | 0.00 |
| C/C=C(/Br)C(=O)O[SiH2]O | 0.18 ± 0.03 |
| C=CC(Br)C(=O)O[SiH2]O | 0.22 ± 0.03 |
| CC1O[SiH2]OC(O)=C1Br | 0.79 ± 0.03 |
| CC(O[SiH2]O)C(Br)=C=O | 1.27 ± 0.03 |
| C[C@@H](O[SiH]=O)[C@H](Br)C=O | 1.41 ± 0.03 |
| CC(=O)C(Br)C(=O)O[SiH3] | 1.63 ± 0.03 |

| isomer | energy |
|---|---|
| CC[C@H]1N=C(C)[C@H](N)[C@@H]1C | 0.00 |
| CC[C@H]1N[C@@H](C)NC=C1C | 0.29 ± 0.03 |
| C/C=N/[C@H](CC)[C@@H](C)C=N | 0.75 ± 0.03 |
| C/C=C\NC(C)/N=C\CC | 1.11 ± 0.03 |

| isomer | energy |
|---|---|
| CCSC1=CC(N=N)OC=C1 | 0.00 |
| CCSC1=C[C@H]2NN3[C@@H]1[C@H]3O2 | 0.07 ± 0.03 |
| CC/[S+]=C1/C=CO/C(=N\[NH-])C1 | 1.01 ± 0.03 |

| isomer | energy |
|---|---|
| C=C1NCC=C1C=S | 0.00 |
| CC1=NCC2SC=C12 | 0.43 ± 0.02 |
| C=C1NCC2SC=C12 | 0.70 ± 0.02 |
| C1C2=C3[C@@H]1S[C@H]3CN2 | 1.97 ± 0.02 |

| isomer | energy |
|---|---|
| C=C1CCC(=O)C(C)(Cl)C1 | 0.00 |
| C=C1CC/C(=C(/C)Cl)OC1 | 1.01 ± 0.03 |
| C=C1CO[C@]2([C@H](C)Cl)C[C@H]12 | 1.45 ± 0.03 |
| C=C(CO)CC=C=C(C)Cl | 2.22 ± 0.03 |
| C#CCO/C(CC)=C(\C)Cl | 2.62 ± 0.03 |
| C[C@H](Cl)[C@]12C=C(CC1)CO2 | 4.01 ± 0.09 |

| isomer | energy |
|---|---|
| O=C(F)C#CCl | 0.00 |
| O=C=C=C(F)Cl | 0.13 ± 0.02 |
| O=C(Cl)C#CF | 0.78 ± 0.02 |

| isomer | energy |
|---|---|
| C=CC(C)(CC(=S)Br)SCO | 0.00 |
| C=C(Br)SC/C=C(/C)SCO | 0.12 ± 0.03 |
| C=CC(C)(/C=C(\S)Br)SCO | 0.38 ± 0.03 |